Substituent effects on [R]C(C)=NC ([1,3] hydrogen shift), calculated (gas phase, electronic energies; closed-shell steps only; lowest routes found)

R = trifluoromethyl: C/N=C(/C)C(F)(F)F → C=C(NC)C(F)(F)F

| R | barrier (eV) | reaction energy (eV) |
|---|---|---|
| trimethylsilyl | 2.68 ± 0.02 | -0.04 ± 0.02 |
| tert-butyl | 2.69 ± 0.02 | -0.12 ± 0.02 |
| 2-furyl | 2.72 ± 0.03 | 0.10 ± 0.03 |
| methoxy | 2.72 ± 0.02 | 0.36 ± 0.02 |
| hydroxymethyl | 2.74 ± 0.02 | 0.00 ± 0.02 |
| cyclobutyl | 2.74 ± 0.02 | 0.06 ± 0.02 |
| methylthio | 2.74 ± 0.02 | 0.30 ± 0.02 |
| vinyl | 2.75 ± 0.02 | 0.06 ± 0.02 |
| ethyl | 2.76 ± 0.02 | 0.10 ± 0.02 |
| formyl | 2.78 ± 0.02 | -0.26 ± 0.02 |
| isopropyl | 2.78 ± 0.02 | 0.08 ± 0.02 |
| aminomethyl | 2.79 ± 0.02 | -0.06 ± 0.02 |
| methoxymethyl | 2.79 ± 0.02 | -0.01 ± 0.02 |
| chloromethyl | 2.81 ± 0.02 | -0.01 ± 0.02 |
| methoxycarbonyl | 2.82 ± 0.02 | -0.12 ± 0.02 |
| 4-pyridyl | 2.82 ± 0.03 | 0.01 ± 0.03 |
| propargyl | 2.84 ± 0.02 | 0.04 ± 0.02 |
| oxiranyl | 2.85 ± 0.02 | -0.04 ± 0.02 |
| propynyl | 2.85 ± 0.02 | 0.21 ± 0.02 |
| ethynyl | 2.87 ± 0.02 | 0.29 ± 0.02 |
| fluoromethyl | 2.88 ± 0.02 | 0.01 ± 0.02 |
| difluoromethyl | 2.89 ± 0.02 | -0.05 ± 0.02 |
| trifluoromethyl | 2.89 ± 0.02 | -0.02 ± 0.02 |
| trifluoromethoxy | 2.89 ± 0.03 | 0.36 ± 0.03 |
| cyano | 2.94 ± 0.02 | 0.24 ± 0.02 |
| H | 2.96 ± 0.01 | 0.19 ± 0.01 |
| fluoro | 3.01 ± 0.02 | 0.40 ± 0.02 |
| chloro | 3.05 ± 0.02 | 0.55 ± 0.02 |
| bromo | 3.08 ± 0.02 | 0.48 ± 0.02 |